Loss of methylamine, calculated reaction energy and barrier (electronic energies, gas phase; products apart; closed-shell steps only)

(reaction energy, barrier; kJ/mol)
CN[C@H](O)[C@@](C)(S)CO | CC(S)(C=O)CO.CN | 66 ± 3 | 144 ± 3
CNC(C)(O)OC(=O)CF | CC(=O)OC(=O)CF.CN | 55 ± 3 | 169 ± 3
CN[C@H](C)[C@H](F)Br | C=CC(F)Br.CN | 94 ± 2 | 285 ± 2
CNC(C#N)CC(C)C | CC(C)/C=C/C#N.CN | 72 ± 3 | 304 ± 3
CC=C=C(N=O)C(C)NC | C=CC(=C=CC)N=O.CN | 91 ± 3 | 311 ± 3
CCC1(NC)OCCO1 | C=COC(=O)CC.CN | 32 ± 3 | 314 ± 3
CC[SiH2]NC(C)CN | C/C=N\[SiH2]CC.CN | 105 ± 2 | 342 ± 9
C=NC(O)(CN)CCC | C=NC(=O)CCC.CN | 58 ± 3 | 380 ± 3
CP(N)C(O)CN | CN.CP(=[NH2+])=C[O-] | 82 ± 2 | 382 ± 2
CC/C(C)=C(/O)CN | CCC(C)=C=O.CN | 92 ± 2 | 433 ± 2